Calculated reaction energies (gas phase, electronic energies; relative to separate molecules; closed-shell steps only; machine-learned potential, ±0.7 kcal/mol)

reactant: C=C[C@]1(C)[C@H]2C[C@H]21
product: CC1=CC[C@H]2C[C@H]12
reaction energy: +24 kcal/mol

reactant: C=C[C@]1(C)[C@H]2C[C@H]21
product: C=C/C=C(/C)C=C
reaction energy: -32 kcal/mol

* * *

reactant: CC(=S)C(N)=S.O=CSC1=NC1
product: CC(S)(C(N)=S)N1C=C1SC=O
reaction energy: +16 kcal/mol

reactant: CC(=S)C(N)=S.O=CSC1=NC1
product: CC(=S)C(=N)SC(O)SC1=NC1
reaction energy: +3 kcal/mol

reactant: CC(=S)C(N)=S.O=CSC1=NC1
product: CC(=S)[C@](N)(S)[C@@]1(SC=O)C=N1
reaction energy: -5 kcal/mol

reactant: CC(=S)C(N)=S.O=CSC1=NC1
product: CC(=S)C(=S)NC(O)SC1=NC1
reaction energy: -12 kcal/mol

reactant: CC(=S)C(N)=S.O=CSC1=NC1
product: C/C(SC(=O)SC1=NC1)=C(/N)S
reaction energy: -13 kcal/mol

* * *

reactant: C[C@H]1OCN[C@@]1(C)O[SiH3]
product: C=N[C@@](C)(O[SiH3])[C@@H](C)O
reaction energy: +9 kcal/mol

reactant: C[C@H]1OCN[C@@]1(C)O[SiH3]
product: C=CC(C)(NCO)O[SiH3]
reaction energy: +13 kcal/mol

reactant: C[C@H]1OCN[C@@]1(C)O[SiH3]
product: CCC(C)(NC=O)O[SiH3]
reaction energy: -14 kcal/mol

reactant: C[C@H]1OCN[C@@]1(C)O[SiH3]
product: C[C@H]1OCN[C@@]1(C)[SiH2]O
reaction energy: -8 kcal/mol

reactant: C[C@H]1OCN[C@@]1(C)O[SiH3]
product: CCOC/N=C(/C)O[SiH3]
reaction energy: +11 kcal/mol